Computed reactant, transition state and product (electronic energies, gas phase; ±1.3 kJ/mol)

CC1(C)OC(=O)O1 → CC(C)=O.O=C=O (retro-[2+2] cycloaddition)

Start (Å)
C -1.181 0.154 0.824
C 0.051 0.036 -0.021
C 0.343 1.191 -0.929
O 0.114 -1.234 -0.718
C 1.200 -1.528 0.052
O 1.897 -2.476 0.096
O 1.211 -0.358 0.753
H -1.287 -0.729 1.449
H -1.111 1.037 1.455
H -2.055 0.247 0.183
H 1.259 1.006 -1.483
H -0.480 1.322 -1.629
H 0.454 2.101 -0.343

Saddle point (Å), 125 kJ/mol above the start
C -1.169 0.180 0.860
C 0.152 0.209 0.169
C 0.363 1.224 -0.903
O 0.087 -1.408 -0.846
C 1.078 -1.715 -0.166
O 1.893 -2.511 0.072
O 1.186 -0.277 0.780
H -1.254 -0.714 1.468
H -1.194 1.053 1.518
H -1.992 0.252 0.156
H 1.277 1.011 -1.447
H -0.486 1.279 -1.577
H 0.474 2.188 -0.400

Product (Å), -64 kJ/mol from the start
C -1.120 0.477 1.080
C 0.214 0.478 0.382
C 0.415 1.522 -0.685
O 0.025 -2.249 -1.396
C 0.948 -2.721 -0.871
O 1.864 -3.214 -0.366
O 1.078 -0.327 0.656
H -1.144 -0.304 1.833
H -1.302 1.447 1.543
H -1.914 0.313 0.351
H 1.410 1.435 -1.107
H -0.334 1.394 -1.468
H 0.275 2.519 -0.265

Changing bonds at start, saddle and product (Å; atoms numbered as listed): C2–O4 1.45, 1.91, 3.26; C5–O7 1.36, 1.72, 2.84


CO[C@@]1(C)O[C@@H](C)O1 → CC=O.COC(C)=O (retro-[2+2] cycloaddition)

Start (Å)
C 1.266 0.476 -1.664
O 1.371 1.031 -0.355
C 0.462 0.586 0.551
C 0.723 1.272 1.862
O 0.375 -0.841 0.664
C -1.026 -0.712 0.430
C -1.563 -1.560 -0.680
O -0.903 0.676 0.123
H 0.287 0.685 -2.089
H 2.035 0.964 -2.252
H 1.443 -0.597 -1.640
H 1.722 1.022 2.208
H 0.646 2.348 1.728
H -0.011 0.942 2.593
H -1.587 -0.853 1.360
H -0.974 -1.422 -1.581
H -1.533 -2.608 -0.384
H -2.598 -1.284 -0.879

Saddle point (Å), 120 kJ/mol above the start
C 1.599 0.412 -1.636
O 1.500 1.030 -0.337
C 0.707 0.451 0.515
C 0.673 1.140 1.837
O 0.419 -0.807 0.373
C -1.238 -0.439 0.319
C -1.835 -1.467 -0.589
O -1.138 0.793 -0.084
H 0.607 0.378 -2.076
H 2.258 1.057 -2.203
H 2.011 -0.588 -1.544
H 1.602 0.899 2.355
H 0.603 2.214 1.695
H -0.165 0.781 2.424
H -1.473 -0.613 1.379
H -1.417 -1.364 -1.587
H -1.670 -2.474 -0.212
H -2.908 -1.277 -0.637

Product (Å), -62 kJ/mol from the start
C 1.794 0.010 -1.351
O 1.815 0.641 -0.066
C 1.094 0.022 0.876
C 1.057 0.819 2.142
O 0.527 -1.029 0.695
C -1.972 0.204 -0.117
C -2.192 -0.908 -1.091
O -1.460 1.263 -0.393
H 0.787 0.042 -1.760
H 2.472 0.587 -1.968
H 2.125 -1.021 -1.273
H 2.031 1.248 2.357
H 0.351 1.637 1.999
H 0.723 0.190 2.960
H -2.299 0.002 0.919
H -1.967 -0.582 -2.101
H -1.535 -1.732 -0.809
H -3.220 -1.265 -1.026

Changing bonds at start, saddle and product (Å; atoms numbered as listed): C3–O8 1.43, 1.97, 3.11; O5–C6 1.43, 1.70, 2.90


NCC1=CC(=O)C=CC1([O-])O → NCC1(O)C=C([O-])C=CC1=O ([1,2] shift of a group)

Start (Å)
O 1.849 -0.382 -0.701
C 0.564 -0.696 -0.605
C 0.356 -1.912 0.264
C -0.450 -1.964 1.333
C -1.258 -0.802 1.725
O -2.011 -0.841 2.699
C -1.112 0.413 0.916
C -0.295 0.479 -0.148
C -0.085 1.758 -0.907
N 1.195 2.405 -0.576
H 0.968 -2.757 -0.029
H -0.537 -2.840 1.963
H -1.692 1.270 1.243
H -0.904 2.451 -0.705
H -0.083 1.537 -1.974
H 1.876 1.646 -0.656
H 1.174 2.624 0.415
O 0.019 -1.073 -1.932
H 0.839 -1.025 -2.435

Saddle point (Å), 69 kJ/mol above the start
O 1.836 -0.578 -1.104
C 0.783 -0.722 -0.470
C 0.533 -1.959 0.298
C -0.337 -1.972 1.314
C -1.165 -0.787 1.669
O -1.924 -0.866 2.649
C -1.023 0.366 0.839
C -0.183 0.377 -0.257
C 0.133 1.681 -0.938
N 1.247 2.397 -0.297
H 1.155 -2.809 0.048
H -0.486 -2.847 1.935
H -1.677 1.207 1.034
H -0.756 2.312 -0.921
H 0.407 1.509 -1.975
H 2.059 1.793 -0.378
H 1.049 2.454 0.695
O -0.923 -0.705 -1.759
H -0.313 -0.560 -2.492

Product (Å), 9 kJ/mol from the start
O 1.046 -1.089 -2.010
C 0.528 -0.888 -0.911
C 0.851 -1.672 0.266
C 0.076 -1.556 1.365
C -1.113 -0.661 1.503
O -1.750 -0.752 2.599
C -1.376 0.148 0.412
C -0.476 0.252 -0.767
C 0.363 1.564 -0.700
N 1.191 1.749 0.484
H 1.657 -2.390 0.186
H 0.269 -2.170 2.238
H -2.204 0.847 0.452
H -0.366 2.374 -0.754
H 0.994 1.616 -1.591
H 1.928 1.053 0.488
H 0.610 1.527 1.289
O -1.218 0.326 -1.992
H -0.597 0.015 -2.664

Bond lengths, start to saddle to product (Å; atoms in order): C2–O18 1.48, 2.14, 2.39; C8–O18 2.38, 1.99, 1.43